Substituent effects on [R]C1=CC(=O)OC1=O with hydrogen cyanide (addition), calculated (electronic energies, gas phase; relative to separate molecules; closed-shell steps only; lowest routes found; from a machine-learned potential, ±3 kJ/mol)

R = methoxycarbonyl: C#N.COC(=O)C1=CC(=O)OC1=O → COC(=O)C1=C=C(OC=N)OC1=O

R,barrier / kJ/mol,reaction energy / kJ/mol
methyl,275,264
hydroxymethyl,286,278
methoxycarbonyl,272,262
hydroxy,265,244
carbamoyl,282,266